Isomers by computed energy, eV (gas phase, electronic energies; best shapes found; ±0.02 eV)

isomer,energy
O[SiH](F)N1C=CCC1,0.00
O[SiH](F)C1=NCCC1,0.42
C=C(/N=C\C)[SiH](O)F,1.19
C=N/C(=C\C)[SiH](O)F,1.28
O[SiH](F)C1=[NH+][CH-]CC1,1.74
O/[Si](F)=C1\CCCN1,2.00

isomer,energy
C/C=C1/CSC1=O,0.00
C=CC(=C)C(O)=S,0.53
C=CC(=C=O)CS,0.86
C=CC1=C(O)SC1,0.95
OC12CC=C1CS2,2.21